Calculated reactions, lowest barriers found (gas phase, electronic energies; from a machine-learned potential)

Start: O=C=CC(=S)C1=C(F)C1
- C=C(F)[C@@]12C(=O)[C@H]1C2=S: barrier 27.4 ± 0.6 kcal/mol, reaction energy -8.8 ± 0.6 kcal/mol
- O=C1[C@@H]2C(=S)[C@@]23C[C@@]13F: barrier 38.7 ± 2.1 kcal/mol, reaction energy 22.9 ± 0.7 kcal/mol
- O=C=C=C(S)C1=C(F)C1: barrier 44.8 ± 0.6 kcal/mol, reaction energy 18.4 ± 0.6 kcal/mol  ([1,3] hydrogen shift)
- O=C=C/C(S)=C1C=C/1F: barrier 47.3 ± 0.6 kcal/mol, reaction energy 15.1 ± 0.6 kcal/mol  ([1,5] hydrogen shift)